Calculated reaction energies (electronic energies, gas phase; relative to separate molecules; products apart, ions in contact; closed-shell steps only; from a machine-learned potential)

Start: OB(O)OCC1CC1
  CCC1COB(O)O1   reaction energy -17.0 ± 0.6 kcal/mol
  C=C(C)COB(O)O   reaction energy -8.8 ± 0.6 kcal/mol
  CC/C=C/OB(O)O   reaction energy -12.2 ± 0.6 kcal/mol
  C=C1CC1.OB(O)O   reaction energy 32.0 ± 0.6 kcal/mol
  C=O.OB(O)C1CC1   reaction energy 43.1 ± 0.6 kcal/mol  (loss of formaldehyde)
  C=CCCOB(O)O   reaction energy -5.7 ± 0.6 kcal/mol
  OB(O)OC1CCC1   reaction energy -5.1 ± 0.6 kcal/mol

Start: N#[N+]CCCl
  C1C[Cl+]1.N#N   reaction energy -4.4 ± 0.4 kcal/mol  (loss of nitrogen)
  C[CH+]Cl.N#N   reaction energy -6.3 ± 0.4 kcal/mol  (loss of nitrogen)
  C=C[N+]#N.Cl   reaction energy 15.0 ± 0.4 kcal/mol  (loss of hydrogen chloride)

Start: C#CC1C=CO1.Clc1nnn[nH]1
  C#C[C@H]1C[C@@H](n2nnc(Cl)n2)O1   reaction energy -35.5 ± 0.9 kcal/mol  (addition)
  Clc1nnn(/C=C/C2C=CO2)n1   reaction energy -43.3 ± 0.8 kcal/mol  (addition)
  Clc1nnnn1/C=C/C1C=CO1   reaction energy -39.4 ± 0.8 kcal/mol  (addition)
  C#CC1=C[C@H](N2N=NN[C@H]2Cl)O1   reaction energy -9.8 ± 0.8 kcal/mol  (addition)
  C#CC1=CC(N2N=C(Cl)NN2)O1   reaction energy 9.8 ± 0.8 kcal/mol  (addition)